Calculated reactions, lowest barriers found (gas phase, no zero-point energy; relative to separate molecules; products apart, ions in contact; closed-shell steps only)

C[C@@H]1CCS[C@](C)(OC=N)O1
- C=C1OC(C)CCS1.NC=O: barrier 130 ± 3 kJ/mol, reaction energy +7 ± 3 kJ/mol
- C[C@@H]1CCS[C@](C)(NC=O)O1: barrier 147 ± 3 kJ/mol, reaction energy -64 ± 3 kJ/mol
- C=CCCSC(C)(O)OC=N: barrier 293 ± 3 kJ/mol, reaction energy +48 ± 3 kJ/mol
- C=C[C@@H](C)O[C@](C)(S)OC=N: barrier 327 ± 9 kJ/mol, reaction energy +77 ± 3 kJ/mol
- CC(=O)CCSC(C)OC=N: barrier 342 ± 9 kJ/mol, reaction energy -14 ± 3 kJ/mol


CC[C@@H]1[C@@H](O)[C@H]1OC
- C/C=C/C(CO)OC: barrier 269 ± 1 kJ/mol, reaction energy -47 ± 1 kJ/mol


SC1CN=CO1
- O=CNCC=S: barrier 186 ± 2 kJ/mol, reaction energy -17 ± 2 kJ/mol
- O/C=N\CC=S: barrier 191 ± 2 kJ/mol, reaction energy +47 ± 2 kJ/mol
- S.c1cocn1: barrier 247 ± 2 kJ/mol, reaction energy +26 ± 2 kJ/mol
- O=CC/N=C\S: barrier 284 ± 2 kJ/mol, reaction energy +47 ± 2 kJ/mol
- [C-]#[N+]CC(O)S: barrier 284 ± 2 kJ/mol, reaction energy +75 ± 2 kJ/mol
- C/N=C\OC=S: barrier 330 ± 2 kJ/mol, reaction energy +69 ± 2 kJ/mol


CC1=NSCC1(C)C
- C=C1NSCC1(C)C: barrier 303 ± 2 kJ/mol, reaction energy +62 ± 2 kJ/mol


CC1=C(C)[C@@]23C[C@@]12CO3
- C=C1CC(=O)C(C)=C1C: barrier 97 ± 2 kJ/mol, reaction energy -393 ± 2 kJ/mol
- CC1=C(C)C2C=C1OC2: barrier 244 ± 2 kJ/mol, reaction energy +36 ± 8 kJ/mol
- CC1=C(C)C2C=C1CO2: barrier 245 ± 2 kJ/mol, reaction energy +61 ± 8 kJ/mol


C[C@@H]1C[C@](O)(F)N(C)NO1
- CC1CC(=O)N(C)NO1.F: barrier 120 ± 3 kJ/mol, reaction energy +20 ± 3 kJ/mol
- CNNOC(C)CC(=O)F: barrier 178 ± 3 kJ/mol, reaction energy +29 ± 3 kJ/mol
- C=CCC(O)(F)N(C)NO: barrier 328 ± 3 kJ/mol, reaction energy +64 ± 3 kJ/mol
- CC(C)ONN(C)C(=O)F: barrier 389 ± 3 kJ/mol, reaction energy -9 ± 3 kJ/mol


CC1=C2COC(=CO1)C2S
- C=C1[C@@H](S)C(=O)[C@@H]2O[C@]12C: barrier 15 ± 3 kJ/mol, reaction energy -356 ± 3 kJ/mol


CCC(C)(F)NCOC
- CC/C(C)=N/COC.F: barrier 171 ± 3 kJ/mol, reaction energy +69 ± 3 kJ/mol
- C=C(CC)NCOC.F: barrier 178 ± 3 kJ/mol, reaction energy +78 ± 3 kJ/mol
- C=NC(C)(F)CC.CO: barrier 255 ± 3 kJ/mol, reaction energy +68 ± 3 kJ/mol
- C/C=C(/C)F.COCN: barrier 342 ± 3 kJ/mol, reaction energy +100 ± 3 kJ/mol
- C.CC/C(F)=N/COC: barrier 419 ± 9 kJ/mol, reaction energy +67 ± 3 kJ/mol
- CC.COC/N=C(\C)F: barrier 462 ± 3 kJ/mol, reaction energy +86 ± 3 kJ/mol


CN1CC[C@@H]([SiH3])[C@H]1C(=O)Cl
- C[N+]1=CC[C@@H]([SiH3])[C@H]1C=O.[Cl-]: barrier 202 ± 3 kJ/mol, reaction energy +122 ± 3 kJ/mol
- CN1CC[C@H]2[SiH2]O[C@@H](Cl)[C@H]21: barrier 214 ± 3 kJ/mol, reaction energy -109 ± 3 kJ/mol
- C[NH+]1CC[C-]([SiH3])C1C(=O)Cl: barrier 267 ± 3 kJ/mol, reaction energy +200 ± 3 kJ/mol
- CN(/C=C(\O)Cl)CCC=[SiH2]: barrier 297 ± 3 kJ/mol, reaction energy +223 ± 3 kJ/mol


CCOCC(F)[SiH2]C
- C=CF.CCO[SiH2]C: barrier 196 ± 2 kJ/mol, reaction energy -49 ± 2 kJ/mol
- CCOCC[SiH](C)F: barrier 196 ± 2 kJ/mol, reaction energy -245 ± 2 kJ/mol
- CCOCC(C)[SiH2]F: barrier 220 ± 2 kJ/mol, reaction energy -190 ± 2 kJ/mol
- CCO/C=C\[SiH2]C.F: barrier 242 ± 2 kJ/mol, reaction energy +13 ± 2 kJ/mol
- C=C(F)[SiH2]C.CCO: barrier 294 ± 2 kJ/mol, reaction energy +51 ± 2 kJ/mol
- C=C.C[SiH2]C(F)CO: barrier 305 ± 2 kJ/mol, reaction energy +74 ± 2 kJ/mol
- CCOC/C=[SiH]/C.F: barrier 323 ± 2 kJ/mol, reaction energy +116 ± 2 kJ/mol
- CC.C[SiH2]C(F)C=O: barrier 385 ± 9 kJ/mol, reaction energy +19 ± 2 kJ/mol


C#CCCNC.C=C1SC1SC
- CNCC=C=CC[C@@H]1S[C@H]1SC: barrier 153 ± 4 kJ/mol, reaction energy -136 ± 4 kJ/mol


BrC1=C2CC2NO1
- C=C(C=N)C(=O)Br: barrier 33 ± 2 kJ/mol, reaction energy -388 ± 2 kJ/mol